Lowest calculated barriers found (gas phase, electronic energies; reactants and products apart; closed-shell steps only)

C=C(SSC)[C@H]1C[C@H]1CC
1. C/C=C/C/C=C(/C)SSC; energy change -33 ± 3 kJ/mol   Ea = 209 ± 3 kJ/mol
2. C/C=C\C/C=C(/C)SSC; energy change -28 ± 3 kJ/mol   Ea = 210 ± 3 kJ/mol
3. C=C(SSC)C(C)/C=C/C; energy change -28 ± 3 kJ/mol   Ea = 331 ± 3 kJ/mol
4. C=C(CCC)C(=C)SSC; energy change -31 ± 3 kJ/mol   Ea = 344 ± 9 kJ/mol
NC[C@H]1C[SiH2]C[C@@H]1CF
1. C=C1C[SiH2]CC1CN.F; energy change 50 ± 3 kJ/mol   Ea = 269 ± 3 kJ/mol  (loss of hydrogen fluoride)
2. C=C1C[SiH2]CC1CF.N; energy change 57 ± 3 kJ/mol   Ea = 303 ± 3 kJ/mol  (loss of ammonia)
3. NCC(C[SiH2]F)C1CC1; energy change -93 ± 3 kJ/mol   Ea = 319 ± 9 kJ/mol
N=C1O[SiH2]N2CCC1(O)C2
1. N[C@]12O[SiH2]N3CC[C@]1(C3)O2; energy change 150 ± 3 kJ/mol   Ea = 189 ± 3 kJ/mol
2. N#CC1(O)CCN([SiH2]O)C1; energy change 1 ± 3 kJ/mol   Ea = 259 ± 3 kJ/mol
3. N=C(O[SiH3])C1(O)C=NCC1; energy change 123 ± 3 kJ/mol   Ea = 360 ± 3 kJ/mol
4. CCN1CC(=O)C(=N)O[SiH2]1; energy change 39 ± 3 kJ/mol   Ea = 368 ± 3 kJ/mol
5. CN1CCC(=O)C(=N)O[SiH2]1; energy change 33 ± 3 kJ/mol   Ea = 377 ± 3 kJ/mol
C=CC(OCCCO)C(C)C
1. C=CC(O)C(C)C.C=CCO; energy change 79 ± 2 kJ/mol   Ea = 313 ± 2 kJ/mol
2. C=CCOC(C=C)C(C)C.O; energy change 65 ± 2 kJ/mol   Ea = 322 ± 2 kJ/mol  (loss of water)
3. C=CC.C=CCOCCCO; energy change 118 ± 2 kJ/mol   Ea = 350 ± 9 kJ/mol  (loss of propene)
4. C=CC(OCC)C(C)C.C=O; energy change 88 ± 2 kJ/mol   Ea = 407 ± 2 kJ/mol  (loss of formaldehyde)
5. C=C.CC(C)=COCCCO; energy change 105 ± 2 kJ/mol   Ea = 485 ± 2 kJ/mol  (loss of ethylene)
C=NC(=O)N(C)CO
1. C=N/C(O)=N\C.C=O; energy change 145 ± 2 kJ/mol   Ea = 133 ± 2 kJ/mol  (loss of formaldehyde)
2. C/N=C/O.CN=C=O; energy change 30 ± 2 kJ/mol   Ea = 201 ± 2 kJ/mol
3. C=NCO.CN=C=O; energy change 89 ± 2 kJ/mol   Ea = 215 ± 2 kJ/mol
4. C/N=C\O.CN=C=O; energy change 44 ± 2 kJ/mol   Ea = 218 ± 2 kJ/mol
5. C=N/C(O)=N/C.C=O; energy change 145 ± 2 kJ/mol   Ea = 224 ± 2 kJ/mol  (loss of formaldehyde)
6. C=NC(=O)NC.C=O; energy change 72 ± 2 kJ/mol   Ea = 243 ± 2 kJ/mol  (loss of formaldehyde)
B/C=C(/C)CCl.C=C=CC(=N)Cl
1. BCC(/C=C(/C)CCl)=C\C(=N)Cl; energy change -130 ± 4 kJ/mol   Ea = 80 ± 4 kJ/mol
2. B[C@H](C(=C)CCl)[C@@](N)(Cl)C=C=C; energy change -47 ± 4 kJ/mol   Ea = 139 ± 4 kJ/mol  (addition)
C/C=C1\[C@H](N)[C@@H](N)CN1C
1. C/C=C1\C=C(N)CN1C.N; energy change 30 ± 3 kJ/mol   Ea = 292 ± 3 kJ/mol  (loss of ammonia)
2. C/C=C(\CN)N(C)CC=N; energy change 77 ± 3 kJ/mol   Ea = 356 ± 3 kJ/mol
C=C=C(C)[SiH](C)C
1. CC1=C(C)[Si]1(C)C; energy change -2 ± 2 kJ/mol   Ea = 237 ± 2 kJ/mol
2. C=[SiH]C.CC#CC; energy change 218 ± 2 kJ/mol   Ea = 242 ± 2 kJ/mol
3. C.C#C/C(C)=[SiH]\C; energy change 204 ± 2 kJ/mol   Ea = 351 ± 2 kJ/mol  (loss of methane)
4. CC#C[SiH](C)CC; energy change -21 ± 2 kJ/mol   Ea = 444 ± 2 kJ/mol